Calculated reactions and barriers (gas phase, electronic energies; reactants and products apart; ±0.8 kcal/mol)

CC(O)(CO)/C(=[CH:1]\N)[O:2][CH2:3][OH:4]>>CC(O)(CO)C([CH2:1]N)=[O:2].[CH2:3]=[O:4]
broken O2–C3, O4–H5; formed C1–H5
barrier 38 kcal/mol, ΔE 7 kcal/mol

C[C:1](O)(/C(OCO)=[CH:4]\N)[CH2:2][OH:3]>>C/[C:1](O)=C(/OCO)[CH2:4]N.[CH2:2]=[O:3]
broken C1–C2, O3–H5; formed C4–H5
barrier 52 kcal/mol, ΔE 24 kcal/mol

C[C:1](CO)([OH:2])/[C:3](=C\N)OCO>>C[C:1](CO)=[O:2].N/C=[CH:3]/OCO
broken C1–C3, O2–H4; formed C3–H4
barrier 74 kcal/mol, ΔE 15 kcal/mol

CC(O)(CO)/[C:1](=[CH:2]\N)[O:3]CO>>CC(O)(CO)[C:1]#[C:2]N.OC[OH:3]
broken C1–O3, C2–H4; formed O3–H4
barrier 80 kcal/mol, ΔE 32 kcal/mol

C[C:1](O)(/C(=C\N)OCO)[CH2:2][OH:3]>>C[CH:1](O)/C(=C\N)OCO.[CH2:2]=[O:3]
broken C1–C2, O3–H4; formed C1–H4
barrier 97 kcal/mol, ΔE 26 kcal/mol

---

C1=NC([CH:4]=[S:3])C1.O=CC([CH3:1])=[S:2]>>O=CC(=[CH2:1])[S:2][C@H:4]([C@@H]1CC=N1)[SH:3]
broken C1–H5; formed S2–C4, H5–S3
barrier 13 kcal/mol, ΔE -20 kcal/mol

CC(=[S:1])[CH:2]=O.S=CC1C[CH:3]=[N:4]1>>CC([S:1][N:4]1C(C=S)C[CH2:3]1)=[C:2]=O
broken C2–H5; formed S1–N4, H5–C3
barrier 33 kcal/mol, ΔE -12 kcal/mol

C[C:1](C=O)=[S:2].S=CC1[CH2:3]C=[N:4]1>>C[C@H:1](C=O)[S:2][N:4]1C=[CH:3][C@H]1C=S
broken C3–H5; formed C1–H5, S2–N4
barrier 35 kcal/mol, ΔE -3 kcal/mol

CC(=S)[CH:1]=[O:2].S=CC1[CH2:3]C=[N:4]1>>CC(=S)[C@H:1]([OH:2])[N:4]1C=[CH:3][C@H]1C=S
broken C3–H5; formed C1–N4, O2–H5
barrier 36 kcal/mol, ΔE -6 kcal/mol

C1=N[CH:4](C=[S:3])C1.CC(=S)[CH:1]=[O:2]>>CC(=S)[CH2:1][O:2][S:3]/C=[C:4]1\CC=N1
broken C4–H5; formed C1–H5, O2–S3
barrier 37 kcal/mol, ΔE 3 kcal/mol

---

CO[C:1](C)([F:2])[NH:3]F>>CO/[C:1](C)=[N:3]/F.[FH:2]
broken C1–F2, N3–H4; formed F2–H4
barrier 36 kcal/mol, ΔE 3 kcal/mol

CO[C:1](F)([CH3:2])[NH:3][F:4]>>CO[C:1](F)([NH:3][CH3:2])[F:4]
broken C1–C2, N3–F4; formed C1–F4, C2–N3
barrier 60 kcal/mol, ΔE -50 kcal/mol

CO[C:1](F)([CH3:2])[NH:3]F>>CO/[C:1](F)=[N:3]/F.[CH4:2]
broken C1–C2, N3–H4; formed C2–H4
barrier 102 kcal/mol, ΔE 16 kcal/mol

CO[C:1](F)([CH3:2])[NH:3]F>>CO/[C:1](F)=[N:3]\F.[CH4:2]
broken C1–C2, N3–H4; formed C2–H4
barrier 103 kcal/mol, ΔE 20 kcal/mol